[R]C1=CC(=O)OC1=O with methylborane (addition): calculated barriers for 8 substituents R (gas phase, no zero-point energy; relative to separate molecules; closed-shell steps only; lowest routes found; machine-learned potential, ±0.9 kcal/mol)

R = cyclopropyl: BC.O=C1C=C(C2CC2)C(=O)O1 → CBOC1=CC(C2CC2)C(=O)O1

barrier, kcal/mol
BC.O=C1C=C(C2CC2)C(=O)O1 → CBOC1=CC(C2CC2)C(=O)O1: 53
BC.O=C1C=C(O)C(=O)O1 → CBOC1=CC(O)C(=O)O1: 57
BC.O=C1C=C(C2CCC2)C(=O)O1 → CBOC1=CC(C2CCC2)C(=O)O1: 51
BC.O=C1C=C(CF)C(=O)O1 → CBOC1=CC(CF)C(=O)O1: 50
BC.C#CC1=CC(=O)OC1=O → C#CC1C=C(OBC)OC1=O: 52
BC.COC1=CC(=O)OC1=O → CBOC1=CC(OC)C(=O)O1: 50
BC.CC(=O)OC1=CC(=O)OC1=O → CBOC1=CC(OC(C)=O)C(=O)O1: 50
BC.NCC1=CC(=O)OC1=O → CBOC1=CC(CN)C(=O)O1: 51